Loss of carbon dioxide, calculated barrier and reaction energy (gas phase, electronic energies; products apart; closed-shell steps only; from a machine-learned potential, ±0.5 kcal/mol)

barrier, reaction energy in kcal/mol
- CN1CCOC(=O)N1C(F)=S → CN1CCSC(F)=N1.O=C=O: 63, -23
- O=C(O)C(CO)CO → O=C=O.OCCCO: 78, -5
- O=C(O)CC(CO)CO → CC(CO)CO.O=C=O: 78, -3
- CC(N)(COCO)C(=O)O → CC(N)COCO.O=C=O: 83, -3